Lowest calculated barriers found (gas phase, electronic energies; reactants and products apart; closed-shell steps only; ±2 kJ/mol)

From CC(C)N1NN1F.NC1(Cl)NS1

| product | barrier (kJ/mol) | reaction energy (kJ/mol) |
|---|---|---|
| CC(C)N1N=N1.F.NC1(Cl)NS1 | 57 | -133 |

* * *

From NSNCC1C=C1O

| product | barrier (kJ/mol) | reaction energy (kJ/mol) |
|---|---|---|
| N.OC1=CC1CN=S | 218 | 109 |
| N=CC1C=C1O.NS | 242 | 61 |
| NSNCCC=C=O | 245 | -168 |
| NSNCC1CC1=O | 282 | -90 |

* * *

From CC(O)(/C=C/F)CO

| product | barrier (kJ/mol) | reaction energy (kJ/mol) |
|---|---|---|
| C[C@]1(O)CO[C@@H](F)C1 | 288 | -86 |
| C=C(/C=C/F)CO.O | 299 | 57 |
| C[C@]1(CO)O[C@H]1CF | 316 | 47 |
| CC(=C=CF)CO.O | 319 | 124 |
| C#CC(C)(O)CO.F | 322 | 101 |
| C[C@]1(O)CO[C@@H]1CF | 326 | 38 |